Calculated reactions, lowest barriers found (gas phase, no zero-point energy; relative to separate molecules; products apart, ions in contact; machine-learned potential)

reaction, reaction energy, barrier (eV)
C/C=C(\C)C(S)(S)C(=O)Cl>>C/C=C(\C)C(=S)C(=O)Cl.S,+0.48 ± 0.03,1.75 ± 0.03
C/C=C(\C)C(S)(S)C(=O)Cl>>C/C=C(\C)C(=S)S.Cl.[C-]#[O+],+0.52 ± 0.03,1.77 ± 0.03
C/C=C(\C)C(S)(S)C(=O)Cl>>C=C1[C@@H](C)[C@](O)(Cl)C1(S)S,+0.54 ± 0.03,2.98 ± 0.03
C/C=C(\C)C(S)(S)C(=O)Cl>>C=C1[C@@H](C)O[C@H](Cl)C1(S)S,+0.15 ± 0.03,3.52 ± 0.09
CN/N=C(\O)CC(=O)O>>C=C(O)NNC.O=C=O,+0.45 ± 0.03,0.98 ± 0.03
CN/N=C(\O)CC(=O)O>>CNN1C(=O)CC1(O)O,+0.72 ± 0.03,2.02 ± 0.03
CN/N=C(\O)CC(=O)O>>CNN/C(O)=C\C(=O)O,+0.08 ± 0.03,2.52 ± 0.03
CN/N=C(\O)CC(=O)O>>C=N.N=C(O)CC(=O)O,+0.04 ± 0.03,3.23 ± 0.03
CC1CS1.OCC#CC=S>>CC1CSC(CO)=C1C=S,-2.74 ± 0.03,1.55 ± 0.09
CC1CS1.OCC#CC=S>>C[C@@H]1S[C@@H]1C(=C=CS)CO,-1.12 ± 0.03,2.34 ± 0.03
CC1CS1.OCC#CC=S>>C[C@@H]1S[C@H]1SC=C=CCO,-1.01 ± 0.03,2.37 ± 0.03
CC1CS1.OCC#CC=S>>C[C@@H]1S[C@H]1[C@@H](CO)C1=CS1,-0.52 ± 0.03,2.53 ± 0.03
CC1CS1.OCC#CC=S>>OCC(=C=CS)CC1CS1,-1.03 ± 0.03,2.89 ± 0.03
C#CC(N)(Cl)NC(=C)CC>>C#C/C(N)=[NH+]\C(=C)CC.[Cl-],-0.60 ± 0.03,0.35 ± 0.03
C#CC(N)(Cl)NC(=C)CC>>C#CC(=N)/N=C(\C)CC.Cl,+0.08 ± 0.03,1.79 ± 0.03
C#CC(N)(Cl)NC(=C)CC>>C#CC(N)(Cl)/N=C(/C)CC,-0.09 ± 0.03,2.73 ± 0.03